Calculated relative energies of isomers, kcal/mol (gas phase, no zero-point energy; best shapes found; machine-learned potential, ±0.6 kcal/mol)

CN(C)CC(=O)NO < CN(C)C/C(O)=N\O < CN(C)/C=C(\[O-])[NH2+]O
0.0, 8.7, 40.1

---

CC[C@@]1(NC)S[C@@H]1CN < CCC(S)(CC=N)NC < CCC(S)(/C=C/N)NC < CCC([S-])(/C=C/N)[NH2+]C < CCC(S)(/[C-]=C/N)[NH2+]C
0.0, 2.8, 5.0, 19.6, 65.7